Computed barriers and reaction energies (gas phase, no zero-point energy; reactants and products apart; closed-shell steps only; machine-learned potential)

Brc1oc2ccccc2c(=[O:1])[cH:2]1>>BrC1=[C:2]=C([OH:1])c2ccccc2O1
broken C2-H3; formed O1-H3
ΔE = +46.5 ± 0.8 kcal/mol   Ea = 65.6 ± 0.8 kcal/mol

---

CO/[CH:3]=C/C=[CH2:2].N=CCCC[OH:1]>>CO[CH2:3]/C=C\[CH2:2][O:1]CCCC=N
broken O1-H4; formed O1-C2, H4-C3
ΔE = -2.4 ± 0.8 kcal/mol   Ea = 65.9 ± 0.8 kcal/mol

---

BrC[CH:1]=[NH:2].[SH2:3]>>BrC[CH:1]([NH2:2])[SH:3]
broken S3-H4; formed C1-S3, N2-H4
ΔE = -18.7 ± 0.3 kcal/mol   Ea = 33.5 ± 0.4 kcal/mol

N=C[CH2:1][Br:2].[SH2:3]>>N=C[CH2:1][SH:3].[BrH:2]
broken C1-Br2, S3-H4; formed C1-S3, Br2-H4
ΔE = -1.4 ± 0.4 kcal/mol   Ea = 54.8 ± 0.4 kcal/mol